Easiest reactions found, calculated (electronic energies, gas phase; reactants and products apart; machine-learned potential)

reactant: CCC(F)(CO)CO
product: CC=C(CO)CO.F
barrier: 2.34 ± 0.02 eV
reaction energy: 0.76 ± 0.02 eV

reactant: CCC(F)(CO)CO
product: CC/C(=C\O)CO.F
barrier: 2.44 ± 0.03 eV
reaction energy: 0.58 ± 0.02 eV

reactant: CCC(F)(CO)CO
product: C/C=C(\F)CO.CO
barrier: 4.03 ± 0.09 eV
reaction energy: 1.26 ± 0.02 eV

reactant: CCC(F)(CO)CO
product: CCC(F)(C=O)CO.[H][H]
barrier: 4.09 ± 0.03 eV
reaction energy: 1.17 ± 0.02 eV

reactant: C=CC(C)C=C.N/N=C\SS
product: C=C[C@H](C)[C@@H](C)[C@H](N=N)SS
barrier: 1.72 ± 0.03 eV
reaction energy: -0.77 ± 0.03 eV

reactant: C=CC(C)C=C.N/N=C\SS
product: C=C[C@H](C)[C@@H](C)SS/C=N\N
barrier: 1.91 ± 0.03 eV
reaction energy: -1.17 ± 0.03 eV

reactant: C=CC(C)C=C.N/N=C\SS
product: C=CC(C)CCN/N=C\SS
barrier: 2.78 ± 0.03 eV
reaction energy: -0.89 ± 0.03 eV

reactant: CCC=C=CC(O)Cl
product: CCC=C=CC=O.Cl
barrier: 1.22 ± 0.02 eV
reaction energy: 0.30 ± 0.02 eV

reactant: CCC=C=CC(O)Cl
product: C#CCCC.O=CCl
barrier: 1.83 ± 0.02 eV
reaction energy: 0.56 ± 0.02 eV

reactant: CCC=C=CC(O)Cl
product: CC/C=C/C(Cl)C=O
barrier: 2.27 ± 0.02 eV
reaction energy: -0.73 ± 0.02 eV

reactant: CCC=C=CC(O)Cl
product: CCC=C=C=CCl.O
barrier: 3.37 ± 0.02 eV
reaction energy: 1.05 ± 0.02 eV